Lowest calculated barriers found (gas phase, electronic energies; relative to separate molecules; closed-shell steps only; machine-learned potential)

From C=C(N)C1=CCC=N1

| product | reaction energy (kcal/mol) | barrier (kcal/mol) | kind |
|---|---|---|---|
| C=C(N)C1=NCC=C1 | -5 ± 1 | 26 ± 1 | [1,5] hydrogen shift |
| [CH]/N=C(\C=C)C(=C)N | +48 ± 1 | 60 ± 1 | ring opening |
| CC(=N)C1=CCC=N1 | -5 ± 1 | 66 ± 1 | [1,3] hydrogen shift |

---

From C/C=C/C1=C(NO)C1

| product | reaction energy (kcal/mol) | barrier (kcal/mol) | kind |
|---|---|---|---|
| CC(O)/C=C1/CC1=N | -38 ± 1 | 39 ± 2 | [1,5] shift of a group |
| C/C=C/C(C)=C=NO | -28 ± 1 | 71 ± 1 |  |

---

From CC1CCO1.CN(S)C(N)=S

| product | reaction energy (kcal/mol) | barrier (kcal/mol) | kind |
|---|---|---|---|
| CCOC(C)SN(C)C(N)=S | -29 ± 1 | 59 ± 1 |  |